Easiest reactions found, calculated (gas phase, no zero-point energy; products apart; closed-shell steps only; machine-learned potential, ±3 kJ/mol)

Reactions of CC(C)CC=C=C[N+](=O)[O-]

| product | barrier (kJ/mol) | reaction energy (kJ/mol) | kind |
|---|---|---|---|
| CC(C)CC#C/C=[N+](/[O-])O | 215 | 32 | [1,5] hydrogen shift |
| C#C/C=C\C(C)C.O=NO | 231 | 61 |  |
| CC(C)CC=C=C=[N+]([O-])O | 250 | 130 | [1,3] hydrogen shift |
| CC(C)C1C=C1/C=[N+](/[O-])O | 257 | 108 |  |
| CC(C)CC=C=CON=O | 260 | 15 | [1,2] shift of a group |

Reactions of C/C(=C/O)[C@H](CN)[C@@H](C)N

| product | barrier (kJ/mol) | reaction energy (kJ/mol) | kind |
|---|---|---|---|
| C/C(=C\C(C)N)CO.C=N | 236 | 106 |  |
| C=C(/C(C)=C\O)C(C)N.N | 276 | 14 | loss of ammonia |
| C=CC(CN)/C(C)=C\O.N | 295 | 54 | loss of ammonia |